Loss of water, calculated reaction energy (gas phase, electronic energies; products apart; closed-shell steps only; from a machine-learned potential)

(reaction energy; kcal/mol)
- C=C(NCC)C(O)S → C=C(C=S)NCC.O: 7.4 ± 0.6
- O[C@@H]1CCC=C[C@H]1C(F)(F)F → FC(F)(F)C1C=CCC=C1.O: 12.2 ± 0.8
- C=CN(O)S → C=CN=S.O: -12.9 ± 2.0
- OC1CC=CCC1 → C1=CCC=CC1.O: 11.9 ± 0.3
- CNC1(O)CN1C → C/N=C1\CN1C.O: 19.6 ± 0.5
- ON1C=COC1 → O.c1cocn1: -47.8 ± 0.4
- CC1(O)CNC1 → C=C1CNC1.O: 19.8 ± 0.4
- C#C[C@@H]1C=CCC[C@H]1O → C#CC1=CCCC=C1.O: 9.5 ± 0.4
- CC[C@@H]1[C@H](C)[C@@]1(C)O → CCC1=C(C)C1C.O: 31.5 ± 0.3
- C=C=C(CN)C(O)(S)CN → C=C=C(CN)C(=S)CN.O: 12.0 ± 0.7
- CC[C@@H](C=S)C[C@](C)(O)F → C=C(F)CC(C=S)CC.O: 24.4 ± 0.7
- O=C(O)C[C@@H]1C=CCC[C@@H]1S → O.O=C=C[C@@H]1C=CCC[C@@H]1S: 37.5 ± 0.8
- C=C(C)[C@@H]1C=CCC[C@@H]1CO → C=C(C)C1C=CCCC1=C.O: 8.6 ± 0.5
- CNCC(=O)SC(NC)NO → CNCC(=O)SC(=N)NC.O: -38.2 ± 0.8
- C[C@@H](F)[C@@](C)(O)S → C=C(S)C(C)F.O: 16.3 ± 0.5
- OC1CC=CCC1 → C1=CCCC=C1.O: 11.9 ± 0.3
- OC[C@@H]1CCC=C[C@@H]1[C@H]1CO1 → C=C1CCC=C[C@@H]1[C@H]1CO1.O: 13.2 ± 0.4
- OC1C=CCCC1 → C1=CCCC=C1.O: 11.1 ± 0.3
- CC1(O)CNC1 → CC1=CNC1.O: 18.1 ± 0.4
- C[C@@]1(O)CC=C[C@@H]1O → CC1(O)C=CC=C1.O: 15.3 ± 0.3
- CO[C@@H](S)[C@@H](C)O → C=CC(S)OC.O: 16.7 ± 0.5
- COC1(O)CCCCC1 → CO[C@@]12CCC[C@@H]1C2.O: 32.8 ± 0.4
- C=C1CCSCC1(O)F → C=C1CCSC=C1F.O: 16.8 ± 0.6
- NC(=O)[C@@H]1N[SiH2][C@H](O)N1 → NC(=O)C1NC=[SiH]N1.O: 37.8 ± 0.6
- C=C1CC[C@@]2(Cl)C[C@@]12O → C=C1CCC2(Cl)C=C12.O: 52.6 ± 0.6